Computed reactions, easiest found (gas phase, electronic energies; products apart; closed-shell steps only; machine-learned potential)

From O=C(CO)CCCO
  OCC1(O)CCCO1   Ea = 153 ± 1 kJ/mol, ΔE -21 ± 1 kJ/mol
  C=C(O)CO.C=CO   Ea = 293 ± 1 kJ/mol, ΔE +141 ± 1 kJ/mol
  C=CCC(=O)CO.O   Ea = 303 ± 1 kJ/mol, ΔE +59 ± 1 kJ/mol  (loss of water)
  O/C=C(/O)CCCO   Ea = 308 ± 1 kJ/mol, ΔE +55 ± 1 kJ/mol  ([1,3] hydrogen shift)
  CO.O=C1CCCO1   Ea = 309 ± 1 kJ/mol, ΔE +6 ± 1 kJ/mol  (loss of methanol)
  C=O.CCC(=O)CO   Ea = 403 ± 1 kJ/mol, ΔE +82 ± 1 kJ/mol  (loss of formaldehyde)
  C=O.O=CCCCO   Ea = 458 ± 1 kJ/mol, ΔE +112 ± 1 kJ/mol  (loss of formaldehyde)

---

From CC(=O)C(O)c1ccc(F)cc1
  CC(=O)C=O.Fc1ccccc1   Ea = 396 ± 4 kJ/mol, ΔE +88 ± 4 kJ/mol
  CC=O.O=Cc1ccc(F)cc1   Ea = 409 ± 4 kJ/mol, ΔE +76 ± 4 kJ/mol  (loss of acetaldehyde)

---

From CC(=O)C(O)c1ccc(C(F)(F)F)cc1
  CC=O.O=Cc1ccc(C(F)(F)F)cc1   Ea = 415 ± 4 kJ/mol, ΔE +81 ± 4 kJ/mol  (loss of acetaldehyde)

---

From CC(C)CC(=O)C(O)C1CC1
  C=CCC(O)C(=O)CC(C)C   Ea = 297 ± 9 kJ/mol, ΔE -21 ± 2 kJ/mol
  CC(C)/C=C(\O)C(O)C1CC1   Ea = 316 ± 2 kJ/mol, ΔE +53 ± 2 kJ/mol  ([1,3] hydrogen shift)
  C=C(C)C(O)C(=O)CC(C)C   Ea = 321 ± 9 kJ/mol, ΔE -34 ± 2 kJ/mol
  CC(C)CC(=O)CC/C=C/O   Ea = 324 ± 9 kJ/mol, ΔE -19 ± 2 kJ/mol
  CC(C)CC(=O)C=C1CC1.O   Ea = 352 ± 2 kJ/mol, ΔE +97 ± 2 kJ/mol  (loss of water)
  CC(C)CC=O.O=CC1CC1   Ea = 419 ± 2 kJ/mol, ΔE +82 ± 2 kJ/mol

---

From C=CC(O)C(=O)CS
  C[C@H]1SCC(=O)[C@@H]1O   Ea = 198 ± 9 kJ/mol, ΔE -89 ± 2 kJ/mol
  O=C1CSCCC1O   Ea = 247 ± 9 kJ/mol, ΔE -92 ± 2 kJ/mol
  C[C@@H]1[C@@H](O)C(=O)[C@H]1S   Ea = 247 ± 9 kJ/mol, ΔE +5 ± 2 kJ/mol
  OC1=CCOC1CS   Ea = 263 ± 3 kJ/mol, ΔE +8 ± 2 kJ/mol
  C=C/C(O)=C(\O)CS   Ea = 286 ± 2 kJ/mol, ΔE +20 ± 2 kJ/mol  ([1,3] hydrogen shift)
  CC(C=O)C(=O)CS   Ea = 317 ± 2 kJ/mol, ΔE -43 ± 2 kJ/mol
  C=C=CC(=O)CS.O   Ea = 327 ± 2 kJ/mol, ΔE +93 ± 2 kJ/mol  (loss of water)
  C=CC(O)C=O.C=S   Ea = 486 ± 3 kJ/mol, ΔE +136 ± 2 kJ/mol

---

From COCC(O)C(=O)Cc1ccc(Cl)cc1
  COC[C@H]1O[C@H]2C=C(Cl)C=C[C@@H]2CC1=O   Ea = 353 ± 4 kJ/mol, ΔE +114 ± 4 kJ/mol
  COCC=O.O=CCc1ccc(Cl)cc1   Ea = 432 ± 4 kJ/mol, ΔE +98 ± 4 kJ/mol

---

From COCCC(=O)CO
  COCCC1(O)CO1   Ea = 238 ± 1 kJ/mol, ΔE +87 ± 1 kJ/mol
  COCC/C(O)=C\O   Ea = 297 ± 1 kJ/mol, ΔE +51 ± 1 kJ/mol  ([1,3] hydrogen shift)
  C=COC.O=CCO   Ea = 302 ± 1 kJ/mol, ΔE +114 ± 1 kJ/mol
  C=O.CCOC.[C-]#[O+]   Ea = 319 ± 2 kJ/mol, ΔE +110 ± 1 kJ/mol
  OCC1(O)CCOC1   Ea = 327 ± 1 kJ/mol, ΔE -22 ± 1 kJ/mol
  COCC/C(O)=C/O   Ea = 347 ± 1 kJ/mol, ΔE +45 ± 1 kJ/mol  ([1,3] hydrogen shift)
  C=O.COCCC=O   Ea = 454 ± 1 kJ/mol, ΔE +114 ± 1 kJ/mol  (loss of formaldehyde)

---

From CC(O)C(=O)CP(C)C
  C=C(O)C(C)O.C=PC   Ea = 219 ± 3 kJ/mol, ΔE +184 ± 3 kJ/mol
  CC(O)/C(O)=C/P(C)C   Ea = 295 ± 3 kJ/mol, ΔE +35 ± 3 kJ/mol  ([1,3] hydrogen shift)
  C=CC(=O)CP(C)C.O   Ea = 308 ± 3 kJ/mol, ΔE +66 ± 3 kJ/mol  (loss of water)
  C.CC1OP(C)CC1=O   Ea = 339 ± 3 kJ/mol, ΔE -14 ± 3 kJ/mol  (loss of methane)
  CC=O.CP(C)CC=O   Ea = 422 ± 3 kJ/mol, ΔE +89 ± 3 kJ/mol  (loss of acetaldehyde)